Lowest calculated barriers found (gas phase, no zero-point energy; reactants and products apart; closed-shell steps only; machine-learned potential)

Start: C=CN1OCN=C1C

| product | barrier (kcal/mol) | reaction energy (kcal/mol) |
|---|---|---|
| C/C=N\C(C)=N/C=O | 41.1 ± 0.6 | -42.1 ± 0.6 |
| C[C@H]1N2OC=N[C@@]12C | 52.9 ± 0.6 | -0.6 ± 0.6 |
| C=C=NCO/N=C\C | 61.8 ± 0.7 | 16.8 ± 0.6 |
| C=CN1OCNC1=C | 76.2 ± 0.6 | 14.2 ± 0.6 |

* * *

Start: C1=CCSC=C1.CSC(C)(C)N

| product | barrier (kcal/mol) | reaction energy (kcal/mol) |
|---|---|---|
| CS[C@](C)(N)C[C@@H]1C=CCSC1 | 66.8 ± 0.9 | -16.5 ± 0.8 |
| CS[C@](C)(N)C[C@H]1C=CCSC1 | 67.7 ± 0.9 | -15.4 ± 0.8 |

* * *

Start: S=C=C1CCC1

| product | barrier (kcal/mol) | reaction energy (kcal/mol) |
|---|---|---|
| C1CC2=C(C1)S2 | 44.8 ± 0.4 | 26.5 ± 0.4 |
| S=CC1=CCC1 | 80.1 ± 0.4 | -4.7 ± 0.4 |

* * *

Start: C=N[C@H]1[C@H](Cl)[C@H]1C(=O)F

| product | barrier (kcal/mol) | reaction energy (kcal/mol) |
|---|---|---|
| FC1=CC(Cl)C=NCO1 | 27.5 ± 0.6 | 4.7 ± 0.7 |
| C/N=C\C(Cl)=C\C(=O)F | 54.3 ± 2.1 | -5.0 ± 0.6 |

* * *

Start: O=CC(P)C=O

| product | barrier (kcal/mol) | reaction energy (kcal/mol) |
|---|---|---|
| O=C[C@H]1P[C@@H]1O | 46.0 ± 0.4 | 4.9 ± 0.4 |
| O=CO/C=C\P | 48.8 ± 0.4 | -1.8 ± 0.4 |
| O[C@H]1O[C@H]2P[C@@H]12 | 49.6 ± 0.4 | 23.1 ± 0.4 |
| O=C[C@H]1P[C@H]1O | 50.2 ± 2.0 | 4.7 ± 0.4 |
| O=C/C=C/OP | 51.3 ± 0.5 | -1.0 ± 0.4 |
| C=O.O=CC=P | 57.4 ± 0.5 | 27.0 ± 0.4 |
| O=C/C(P)=C/O | 57.5 ± 0.5 | -3.2 ± 0.4 |

* * *

Start: CCC(N)/C(O)=N\C

| product | barrier (kcal/mol) | reaction energy (kcal/mol) |
|---|---|---|
| CCC(N)C(=O)NC | 31.7 ± 0.6 | -16.5 ± 0.6 |